[1,6] hydrogen shift: 4 computed examples (electronic energies, gas phase; closed-shell steps only; ±0.7 kcal/mol)

barrier, reaction energy in kcal/mol
C=C/C=C(\C#N)SC | C=[S+][C-](C#N)/C=C/C | 86.6 | 26.9
CSC(NS(C)=O)C(=O)O | CSC(N[S+](C)O)C(=O)[O-] | 30.9 | 18.4
CC#CNC(CCl)C(=O)O | CC=C=[NH+]C(CCl)C(=O)[O-] | 39.4 | 29.0
N#CCC(NF)C(=O)O | [NH+]#CCC(NF)C(=O)[O-] | 70.5 | 60.8